Loss of hydrogen cyanide: 10 computed examples (gas phase, electronic energies; products apart; closed-shell steps only; from a machine-learned potential)

(reaction energy, barrier; kcal/mol)
- N=CC1=NCCCC1 → C#N.C1=NCCCC1: 15 ± 1, 103 ± 2
- C=NC(C)(C)COC(C)C → C#N.CC(C)COC(C)C: 3 ± 1, 74 ± 2
- C=C=N/C(=N\C=N)OC → C#N.C=C=NC(=N)OC: 9 ± 1, 65 ± 1
- C=NCC#CF → C#N.C=C=CF: -12 ± 1, 34 ± 1
- C=NCC1=C(C)C1Cl → C#N.C=C1[C@H](C)[C@@H]1Cl: -1 ± 1, 46 ± 1
- C=C=C=NB(C)ON=C → C#N.C=C=C=NB(C)O: -31 ± 1, 56 ± 1
- C=NCC1=C(C)C1Cl → C#N.C=C1[C@H](C)[C@H]1Cl: -2 ± 1, 46 ± 1
- C=C1CC(C)=CN1C=N → C#N.C=C1CC(C)=CN1: 17 ± 1, 70 ± 1
- C=C=C=C(C)N=C → C#N.C=CC#CC: -5 ± 1, 40 ± 1
- C=NN1C/C(=C/N)NC1=S → C#N.N/C=C1/CN=C(S)N1: -2 ± 1, 40 ± 1